Calculated reaction path (gas phase, no zero-point energy; from a machine-learned potential, ±4 kJ/mol)

CP(C)[C@H]1C(=O)NC(=O)[C@@H]1CF → CP(C)[C@H]1C(=O)N=C(O)[C@@H]1CF ([1,3] hydrogen shift)

Reactant (Å):
O 2.614 1.523 -1.358
C 1.641 0.853 -1.123
N 0.434 0.926 -1.787
C -0.527 0.027 -1.338
O -1.611 -0.113 -1.848
C 0.035 -0.656 -0.114
C 1.516 -0.252 -0.085
P -0.831 -0.146 1.464
C -2.542 -0.696 1.112
C -1.020 1.659 1.167
C 2.455 -1.379 -0.466
F 2.350 -2.389 0.473
H 0.275 1.544 -2.567
H -0.102 -1.734 -0.196
H 1.826 0.140 0.885
H -3.180 -0.337 1.919
H -2.581 -1.784 1.113
H -2.911 -0.324 0.158
H -1.569 1.883 0.251
H -0.045 2.145 1.136
H -1.568 2.078 2.011
H 2.191 -1.800 -1.438
H 3.486 -1.032 -0.485

Transition state (Å), 230 kJ/mol above it:
O 2.361 1.608 -1.602
C 1.496 0.799 -1.149
N 0.374 0.922 -1.824
C -0.593 0.009 -1.359
O -1.681 -0.172 -1.833
C -0.001 -0.670 -0.119
C 1.487 -0.256 -0.094
P -0.851 -0.163 1.468
C -2.562 -0.723 1.141
C -1.049 1.639 1.170
C 2.442 -1.375 -0.473
F 2.351 -2.373 0.476
H 1.247 1.794 -2.346
H -0.126 -1.751 -0.196
H 1.799 0.155 0.869
H -3.191 -0.362 1.955
H -2.596 -1.812 1.150
H -2.946 -0.360 0.190
H -1.594 1.861 0.251
H -0.076 2.131 1.141
H -1.599 2.057 2.013
H 2.173 -1.804 -1.439
H 3.470 -1.020 -0.502

Product (Å), at 70 kJ/mol:
O 2.404 1.546 -1.458
C 1.329 0.802 -1.227
N 0.234 0.920 -1.877
C -0.657 -0.057 -1.341
O -1.741 -0.287 -1.804
C -0.045 -0.709 -0.107
C 1.414 -0.247 -0.156
P -0.862 -0.181 1.486
C -2.576 -0.754 1.198
C -1.082 1.615 1.159
C 2.390 -1.337 -0.555
F 2.408 -2.307 0.430
H 2.184 2.153 -2.177
H -0.144 -1.793 -0.161
H 1.759 0.199 0.781
H -3.192 -0.390 2.021
H -2.605 -1.843 1.217
H -2.981 -0.402 0.252
H -1.631 1.815 0.239
H -0.114 2.115 1.118
H -1.633 2.042 1.997
H 2.078 -1.813 -1.487
H 3.400 -0.944 -0.663

Bond lengths, start to saddle to product (Å; atoms in order): N3–H13 1.01, 1.34, 2.33; O1–H13 2.63, 1.35, 0.97